Reactions found by calculation (gas phase, electronic energies; reactants and products apart; closed-shell steps only; from a machine-learned potential)

C=C[C@H:1]1[CH2:2][C@:3](C)(N)[O:4]1 → C=C[CH:1]=[O:4].C[C:3](N)=[CH2:2] (retro-[2+2] cycloaddition): broken C1–C2, C3–O4; Ea = 156 ± 2 kJ/mol, energy change 39 ± 2 kJ/mol

C=C[C@H:1]1[CH2:2][C@:3](C)(N)[O:4]1 → C=C[CH:1]=[CH2:2].C[C:3](N)=[O:4] (retro-[2+2] cycloaddition): broken C1–O4, C2–C3; Ea = 225 ± 2 kJ/mol, energy change -36 ± 2 kJ/mol

C=C[C@H]1C[C@:1](C)([NH2:2])[O:3]1 → C=CC(C[C:1](C)=[NH:2])[OH:3] (rearrangement): broken C1–O3, N2–H4; formed O3–H4; Ea = 227 ± 2 kJ/mol, energy change -33 ± 2 kJ/mol

O=[C:1]([Cl:2])[C:3](=O)N1CCO1 → O=[C:3](N1CCO1)[Cl:2].[O+]#[C-:1] (loss of carbon monoxide): broken C1–Cl2, C1–C3; formed Cl2–C3; Ea = 145 ± 3 kJ/mol, energy change 1 ± 3 kJ/mol

O=C(Cl)C(=O)[N:1]1[CH2:2][CH2:3][O:4]1 → O=C(Cl)C(=O)[N:1]=[CH2:2].[CH2:3]=[O:4] (retro-[2+2] cycloaddition): broken N1–O4, C2–C3; Ea = 167 ± 9 kJ/mol, energy change -81 ± 3 kJ/mol

CC(Cl)=[C:1]=[O:2].S[B:3]1C[CH2:4]1 → C/C(Cl)=[C:1]1\[O:2][B:3](S)C[CH2:4]1 (two become one): broken B3–C4; formed C1–C4, O2–B3; Ea = 35 ± 3 kJ/mol, energy change -383 ± 3 kJ/mol

C1C[B:4]1[SH:3].CC(Cl)=[C:1]=[O:2] → C/C(Cl)=[C:1]1/[O:2][B-:4]2(CC2)[SH+:3]1 ([2+2] cycloaddition): formed C1–S3, O2–B4; Ea = 39 ± 3 kJ/mol, energy change -60 ± 3 kJ/mol

C1CB1[SH:3].CC(Cl)=[C:1]=[O:2] → C/C(Cl)=[C:1](\[OH:2])[S:3]B1CC1 (addition): broken S3–H4; formed C1–S3, O2–H4; Ea = 149 ± 3 kJ/mol, energy change -85 ± 3 kJ/mol

C=C1SC[NH:1]C1=[NH:2] → C=C1SC[N:1]=C1[NH2:2] ([1,3] hydrogen shift): broken N1–H3; formed N2–H3; Ea = 195 ± 2 kJ/mol, energy change -32 ± 2 kJ/mol

C=C1C(=N)[NH:3][CH2:2][S:1]1 → C=C(C(=N)[N:3]=[CH2:2])[SH:1] (rearrangement): broken S1–C2, N3–H4; formed S1–H4; Ea = 247 ± 2 kJ/mol, energy change 81 ± 2 kJ/mol

C1NC(=[NH:2])C(=[CH2:1])S1 → C1NC2=C(S1)[CH2:1][NH:2]2 (ring closure (ring of 4)): formed C1–N2; Ea = 282 ± 2 kJ/mol, energy change 176 ± 2 kJ/mol

C=C1SC[NH:1][C:2]1=[NH:3] → C=C(SC[NH2:1])[C:2]#[N:3] (rearrangement): broken N1–C2, N3–H4; formed N1–H4; Ea = 292 ± 2 kJ/mol, energy change 33 ± 2 kJ/mol

CCC(=S)/C(N)=[CH:1]/[SH:2] → CCC(=S)C(=[NH2+])[CH2:1][S-:2] ([1,2] hydrogen shift): broken S2–H3; formed C1–H3; Ea = 152 ± 2 kJ/mol, energy change 93 ± 9 kJ/mol

CC[C:1](/C([NH2:3])=[CH:4]/S)=[S:2] → CC[C@@:1]1([SH:2])C(=[NH:3])[C@@H:4]1S (rearrangement): broken N3–H5; formed C1–C4, S2–H5; Ea = 189 ± 2 kJ/mol, energy change 131 ± 2 kJ/mol

CCC(/C(N)=C/[SH:2])=[S:1] → CC/C(=C(\N)C=[S:2])[SH:1] ([1,5] hydrogen shift): broken S2–H3; formed S1–H3; Ea = 200 ± 2 kJ/mol, energy change 14 ± 2 kJ/mol

C[CH2:1]C(/C(N)=C/S)=[S:2] → C/[CH:1]=C(/C(N)=C/S)[SH:2] ([1,3] hydrogen shift): broken C1–H3; formed S2–H3; Ea = 263 ± 2 kJ/mol, energy change 22 ± 2 kJ/mol

C=C(C1=[C:1]=C(N=O)O1)N(C)[SH:2] → C=C(C1=[CH:1]C(N=O)=[O+]1)N(C)[S-:2] ([1,5] hydrogen shift): broken S2–H3; formed C1–H3; Ea = 37 ± 9 kJ/mol, energy change -230 ± 9 kJ/mol

C=C(N(C)S)[C:1]1=C=C(N=O)[O:2]1 → C=C(N(C)S)[C:1]#CC(N=O)=[O:2] (ring opening): broken C1–O2; Ea = 61 ± 9 kJ/mol, energy change -282 ± 9 kJ/mol

C[C:1]12C(=C[O:3][C:4]1=O)[CH2:2]2 → C[C:1](C(C=[O:3])=[CH2:2])=[C:4]=O (rearrangement): broken C1–C2, O3–C4; Ea = 75 ± 8 kJ/mol, energy change -132 ± 1 kJ/mol

O=C1OC=[C:3]2C[C:2]12[CH3:1] → O=C1OC=[CH:3]C[C:2]1=[CH2:1] (rearrangement): broken C1–H4, C2–C3; formed C3–H4; Ea = 204 ± 2 kJ/mol, energy change -183 ± 1 kJ/mol

C[C:1]12C(=O)OC=[C:3]1[CH2:2]2 → C[CH:1]1C(=O)OC=[C:3]=[CH:2]1 (rearrangement): broken C1–C3, C2–H4; formed C1–H4; Ea = 207 ± 2 kJ/mol, energy change 0 ± 1 kJ/mol

C=C[CH2:3]/C=[CH:4]\O.CC[C:1](P)=[NH:2] → C=C/[CH:3]=C\[C@@H:4](O)[C@@:1](P)(CC)[NH2:2] (addition): broken C3–H5; formed C1–C4, N2–H5; Ea = 146 ± 3 kJ/mol, energy change -78 ± 3 kJ/mol

C=CC/[CH:3]=[CH:4]\O.CCC(=[NH:1])[PH2:2] → C=CC[CH:3]([NH:1]C(CC)=[PH:2])[CH2:4]O (addition): broken P2–H5; formed N1–C3, H5–C4; Ea = 148 ± 3 kJ/mol, energy change -87 ± 3 kJ/mol

CCC(=N)[PH2:1].O/C=C\C[CH:3]=[CH2:2] → CCC(=N)[PH:1][CH:3](C/C=C\O)[CH3:2] (addition): broken P1–H4; formed P1–C3, H4–C2; Ea = 181 ± 3 kJ/mol, energy change -114 ± 3 kJ/mol

C=CC/[CH:2]=[CH:3]\O.CCC(=N)[PH2:1] → C=CC[CH2:2][CH:3](O)[PH:1]C(=N)CC (addition): broken P1–H4; formed P1–C3, H4–C2; Ea = 216 ± 9 kJ/mol, energy change -104 ± 3 kJ/mol

CC(C)(C)[Br+][CH:2]([CH3:1])[Br:3] → CC(C)(C)[Br+][CH2:2][CH2:1][Br:3] (rearrangement): broken C1–H4, C2–Br3; formed C1–Br3, C2–H4; Ea = 383 ± 2 kJ/mol, energy change -10 ± 2 kJ/mol

N=[C:1](C1=[CH:4]C1)[CH2:2][NH2:3] → N=[C:1]=C1C[CH2:4]1.[CH2:2]=[NH:3] (fragmentation): broken C1–C2, N3–H5; formed C4–H5; Ea = 234 ± 2 kJ/mol, energy change 83 ± 2 kJ/mol

NCC(C1=C[CH2:2]1)=[NH:1] → NCC(=C1C=[CH:2]1)[NH2:1] ([1,5] hydrogen shift): broken C2–H3; formed N1–H3; Ea = 274 ± 2 kJ/mol, energy change 61 ± 2 kJ/mol

C1=C([C:2](C[NH2:3])=[NH:1])C1 → C1=C([C:2]2([NH2:1])C[NH:3]2)C1 (rearrangement): broken N3–H4; formed N1–H4, C2–N3; Ea = 316 ± 2 kJ/mol, energy change 73 ± 2 kJ/mol

N[CH2:3][C:2](C1=CC1)=[NH:1] → C1=C([C:2]#[N:1])C1.N[CH3:3] (loss of methylamine): broken N1–H4, C2–C3; formed C3–H4; Ea = 393 ± 2 kJ/mol, energy change 55 ± 2 kJ/mol

N=[C:1](C1=CC1)[CH2:2][NH2:3] → N=[CH:1]C1=CC1.[CH2:2]=[NH:3] (fragmentation): broken C1–C2, N3–H4; formed C1–H4; Ea = 460 ± 2 kJ/mol, energy change 114 ± 2 kJ/mol

C=C1C2=C(C)C2[PH:3][CH:2]=[CH:1]1 → C=C1C2=C(C)[C@H]2[P:3]2[C@H:1]1[CH2:2]2 (rearrangement): broken P3–H4; formed C1–P3, C2–H4; Ea = 179 ± 9 kJ/mol, energy change 30 ± 3 kJ/mol

C1=CC(=[CH2:1])C2=C([CH3:2])C2P1 → C1=CC([CH3:1])=C2C(=[CH2:2])C2P1 ([1,5] hydrogen shift): broken C2–H3; formed C1–H3; Ea = 187 ± 3 kJ/mol, energy change 4 ± 3 kJ/mol

CC1=C2C(=[CH2:1])C=C[PH:2]C12 → CC1=C2C([CH3:1])=CC=[P:2]C12 ([1,5] hydrogen shift): broken P2–H3; formed C1–H3; Ea = 237 ± 3 kJ/mol, energy change -29 ± 3 kJ/mol

F[CH:1]1C=C(Cl)[S:2]1 → F/[CH:1]=C/C(Cl)=[S:2] (ring opening): broken C1–S2; Ea = 80 ± 2 kJ/mol, energy change -37 ± 2 kJ/mol

F[CH:1]1C=C(Cl)[S:2]1 → F/[CH:1]=C\C(Cl)=[S:2] (ring opening): broken C1–S2; Ea = 136 ± 2 kJ/mol, energy change -24 ± 2 kJ/mol

F[CH:1]1SC(Cl)=[CH:2]1 → F[C:1]1=[S+][C-](Cl)[CH2:2]1 ([1,2] hydrogen shift): broken C1–H3; formed C2–H3; Ea = 268 ± 2 kJ/mol, energy change 159 ± 2 kJ/mol

Cl[C:3]1=C[CH:2]([F:1])S1 → Cl[C:3]1([F:1])C=[CH:2]S1 ([1,3] shift of a group): broken F1–C2; formed F1–C3; Ea = 319 ± 2 kJ/mol, energy change 7 ± 2 kJ/mol